Isomers by computed energy, kcal/mol (gas phase, no zero-point energy; best shapes found; machine-learned potential)

| isomer | energy |
|---|---|
| C=C1C(C)=NOC1(C)O | 0.0 |
| C=C(O)C(=C)/C(C)=[NH+]\[O-] | 26.7 ± 0.6 |
| C=C(O)C(=C)C(C)N=O | 36.7 ± 0.6 |
| CC1=C([O-])C[N+](=O)C1C | 40.1 ± 2.1 |